Calculated reactions, lowest barriers found (gas phase, no zero-point energy; products apart; closed-shell steps only; machine-learned potential)

reaction, barrier, reaction energy (kJ/mol)
CC[C@@H]1C[C@@H](C)CC(=O)CS1>>C=C1C[C@H](C)C[C@@H](CC)SO1,289 ± 9,115 ± 3
CC[C@@H]1C[C@@H](C)CC(=O)CS1>>CC[C@H](C[C@@H](C)C=C=O)SC,392 ± 3,103 ± 3
CC[C@@H]1C[C@@H](C)CC(=O)CS1>>C/C=C/C(CC)SCC(C)=O,432 ± 3,58 ± 3
CC[C@@H]1C[C@@H](C)CC(=O)CS1>>C/C=C/C(=O)CSC(C)CC,451 ± 3,66 ± 3
CC[C@@H]1C[C@@H](C)CC(=O)CS1>>C=CCC(CC)SCC(C)=O,452 ± 3,84 ± 3
O=CPSC(=O)O>>O=C=O.OC1PS1,95 ± 2,-18 ± 2
O=CPSC(=O)O>>O=CPOC(O)=S,123 ± 2,57 ± 2
O=CPSC(=O)O>>O=C=O.O=CPS,179 ± 2,-27 ± 2
O=CPSC(=O)O>>O=C(O)S/P=C/O,197 ± 2,12 ± 2
O=CPSC(=O)O>>O=C(O)SP1CO1,243 ± 9,-10 ± 2
O=CPSC(=O)O>>C=O.O=C=O.P=S,266 ± 2,71 ± 2